Loss of carbon monoxide, calculated (gas phase, electronic energies; products apart; closed-shell steps only; from a machine-learned potential)

barrier, reaction energy in kcal/mol
CC1=CNC(=O)B(O)O1 | CC1=CNB(O)O1.[C-]#[O+] | 44.6 ± 0.6 | -3.4 ± 0.6
C=C(C(=N)Cl)C(=O)Cl | C=C(Cl)C(=N)Cl.[C-]#[O+] | 65.3 ± 0.6 | 10.0 ± 0.6
CC1(C(=N)C=O)CC1 | CC1([C]N)CC1.[C-]#[O+] | 59.3 ± 0.7 | 33.2 ± 0.6
COC(=N)C=O | CO[C]N.[C-]#[O+] | 64.9 ± 0.4 | 27.4 ± 0.4
N#CC12CP1C(=O)C2=O | N#CC12CP1C2=O.[C-]#[O+] | 38.8 ± 0.6 | 12.6 ± 0.6
CCNC(C)(C#N)OC=O | CCNC(C)(O)C#N.[C-]#[O+] | 65.8 ± 0.7 | 8.4 ± 0.7
N#CC12CP1C(=O)C2=O | C=PC(=C=O)C#N.[C-]#[O+] | 47.3 ± 0.6 | 5.5 ± 0.7
COC1(O)C(=O)NC1(C)C | COC(=O)C(C)(C)N.[C-]#[O+] | 49.6 ± 0.7 | -11.4 ± 0.7
CN1CCOC(C)(C(=O)Br)C1 | CN1CCOC(C)(Br)C1.[C-]#[O+] | 43.4 ± 0.9 | 3.3 ± 0.8
O=C1O[C@]2(Cl)O[C@H]12 | O=CC(=O)Cl.[C-]#[O+] | 23.1 ± 0.5 | -35.9 ± 0.5
C=COC/C=C\C(=O)OC | C=COC/C=C\OC.[C-]#[O+] | 94.7 ± 0.4 | 25.6 ± 0.4
C=C=C(OC)C(C)C=O | C=C/C(=C\C)OC.[C-]#[O+] | 48.5 ± 0.4 | -14.6 ± 0.4